[R]C(O)C=CC=O (loss of water): computed barriers for 17 substituents R (electronic energies, gas phase; closed-shell steps only; lowest routes found; machine-learned potential)

R = ethyl: CCC(O)/C=C/C=O → CCC=C=CC=O.O

barrier, kcal/mol
O=C/C=C/C(O)C(=O)O → O.O=CC=C=CC(=O)O: 73.5 ± 0.4
C=C(C)C(O)/C=C/C=O → C=C(C)C=C=CC=O.O: 74.9 ± 0.4
O=C/C=C/C(O)C1CC1 → O.O=CC=C=CC1CC1: 75.1 ± 0.4
CC(C)(C)C(O)/C=C/C=O → CC(C)(C)C=C=CC=O.O: 75.4 ± 0.4
C#CC(O)/C=C/C=O → C#CC=C=CC=O.O: 75.6 ± 0.3
CCC(O)/C=C/C=O → CCC=C=CC=O.O: 75.7 ± 0.3
CC(O)/C=C/C=O → CC=C=CC=O.O: 75.9 ± 0.3
COC(O)/C=C/C=O → COC=C=CC=O.O: 76.4 ± 0.3
O=C/C=C/C(O)CF → O.O=CC=C=CCF: 76.6 ± 0.6
O=C/C=C/C(O)c1ccncc1 → O.O=CC=C=Cc1ccncc1: 77.1 ± 0.8
O=C/C=C/C(O)CCl → O.O=CC=C=CCCl: 78.1 ± 0.6
O=C/C=C/C(O)C(F)F → O.O=CC=C=CC(F)F: 78.4 ± 0.6
COCC(O)/C=C/C=O → COCC=C=CC=O.O: 78.8 ± 0.4
O=C/C=C/C(O)OC(F)(F)F → O.O=CC=C=COC(F)(F)F: 81.6 ± 0.8
N#CCC(O)/C=C/C=O → N#CCC=C=CC=O.O: 82.2 ± 0.7
N#CC(O)/C=C/C=O → N#CC=C=CC=O.O: 82.4 ± 0.6
O=C/C=C/C(O)C(F)(F)F → O.O=CC=C=CC(F)(F)F: 85.7 ± 0.7